Isomers by computed energy, kcal/mol (gas phase, electronic energies; best shapes found; from a machine-learned potential, ±0.6 kcal/mol)

| isomer | energy |
|---|---|
| O=C(CBr)NCC(F)F | 0.0 |
| O/C(CBr)=N/CC(F)F | 15.7 |
| O/C(=C/Br)NCC(F)F | 25.9 |
| [O-]/C(=C/Br)[NH2+]CC(F)F | 44.2 |